Calculated relative energies of isomers, kcal/mol (gas phase, electronic energies; best shapes found; ±0.4 kcal/mol)

CC1NNCS1 < C/C=N/NCS < C/C=N\NCS < C=NNC(C)S < C=CNNCS < C=CSCNN
0.0, 7.5, 7.7, 9.1, 18.3, 18.9

BCN(CC)CO < BC(C)N(C)CO < [BH3-]C/C=[N+](/C)CO < C[NH+](CO)C1[BH2-]C1
0.0, 1.6, 6.2, 18.9